Computed reactions, easiest found (gas phase, no zero-point energy; machine-learned potential, ±0.016 eV)

reaction, reaction energy, barrier (eV)
S=CC1=CC1>>C=CC1=CS1,-0.20,1.08
S=CC1=CC1>>SC=C1C=C1,0.29,2.15